Lowest calculated barriers found (gas phase, no zero-point energy; products apart; closed-shell steps only)

Reactions of C=C(C)CN=C=S

| product | barrier (kcal/mol) | reaction energy (kcal/mol) |
|---|---|---|
| C=C(C)CSC#N | 28.7 ± 0.5 | 2.8 ± 0.5 |
| CC1(SC#N)CC1 | 61.1 ± 0.5 | 9.2 ± 0.5 |
| CC1=CC(S)=NC1 | 67.4 ± 0.7 | -6.0 ± 0.5 |
| CC1=CC(=S)NC1 | 75.4 ± 0.6 | -16.5 ± 0.5 |
| C=C1CN=C(S)C1 | 76.6 ± 0.5 | 1.5 ± 0.5 |

---

Reactions of NCN=C=S

| product | barrier (kcal/mol) | reaction energy (kcal/mol) |
|---|---|---|
| N#CSCN | 34.1 ± 0.4 | 3.6 ± 0.3 |
| C=NC(N)=S | 54.3 ± 0.4 | 3.3 ± 0.4 |
| N/C=N/C=S | 61.7 ± 0.3 | 4.0 ± 0.4 |

---

Reactions of C=CCCN=C=S

| product | barrier (kcal/mol) | reaction energy (kcal/mol) |
|---|---|---|
| C=CCC(=S)N=C | 42.2 ± 0.5 | 18.1 ± 0.5 |
| C=CC=C.N#CS | 49.6 ± 0.5 | 26.1 ± 0.5 |
| S=C1CC2CCN12 | 62.1 ± 0.5 | 27.8 ± 0.5 |
| C1CC2CC(=N1)S2 | 64.0 ± 0.5 | 49.1 ± 0.5 |
| S=C1CCCC=N1 | 64.8 ± 0.5 | -3.8 ± 0.5 |
| C=C1CCN=C1S | 70.5 ± 0.5 | -2.9 ± 0.5 |
| S=C1CC=CCN1 | 72.9 ± 0.5 | -12.5 ± 0.5 |
| C[C@H]1C[C@@H]1N=C=S | 75.3 ± 2.1 | 5.0 ± 0.5 |

---

Reactions of C[Si](C)(C)CN=C=S

| product | barrier (kcal/mol) | reaction energy (kcal/mol) |
|---|---|---|
| CC[Si](C)(C)SC#N | 61.6 ± 0.6 | -14.3 ± 0.6 |
| C[Si](C)(C)SC1=NC1 | 62.9 ± 0.6 | 19.2 ± 0.6 |
| C[Si](C)(C)CC1=NS1 | 68.1 ± 2.1 | 29.8 ± 0.6 |
| C[Si]1(C)CN=C(S)C1 | 76.5 ± 0.6 | 5.6 ± 0.6 |
| C=NC=S.C=[Si](C)C | 81.9 ± 0.7 | 75.1 ± 0.6 |
| C[Si](C)(C)/C=N/C=S | 82.2 ± 0.6 | 25.0 ± 0.6 |
| C[Si](C)(C)C1N=C1S | 87.0 ± 0.6 | 38.3 ± 0.6 |

---

Reactions of CP(C)CN=C=S

| product | barrier (kcal/mol) | reaction energy (kcal/mol) |
|---|---|---|
| CCP(C)SC#N | 59.6 ± 0.5 | -8.2 ± 0.5 |
| C=NC=S.C=PC | 66.0 ± 0.5 | 53.1 ± 0.5 |
| CP1CN=C(S)C1 | 78.0 ± 0.5 | -0.5 ± 0.5 |

---

Reactions of S=C=NCCCl

| product | barrier (kcal/mol) | reaction energy (kcal/mol) |
|---|---|---|
| C=CCl.N#CS | 52.4 ± 0.4 | 29.3 ± 0.4 |
| C=CN=C=S.Cl | 64.9 ± 0.4 | 15.5 ± 0.4 |
| ClCCC1=NS1 | 68.8 ± 2.1 | 34.4 ± 0.4 |
| N#CSCCCl | 69.9 ± 2.0 | 3.3 ± 0.4 |
| C=CCl.N=C=S | 76.6 ± 0.5 | 20.9 ± 0.4 |
| S=C/N=C/CCl | 81.1 ± 0.4 | 21.9 ± 0.4 |
| SC1=NC1CCl | 88.8 ± 0.4 | 35.8 ± 0.4 |